Computed reactions, easiest found (gas phase, no zero-point energy; reactants and products apart; closed-shell steps only; from a machine-learned potential)

# C1C[C@H]2NC[C@@H]12.CC1=C=NN=C1

| product | reaction energy (kcal/mol) | barrier (kcal/mol) | kind |
|---|---|---|---|
| C[C-](C#N)/C=N/[NH+]1CC2CCC21 | -65.2 ± 0.9 | 1.1 ± 0.8 |  |

# CC#CC(N)CF

| product | reaction energy (kcal/mol) | barrier (kcal/mol) | kind |
|---|---|---|---|
| C=C=[C-]C([NH3+])CF | 58.3 ± 0.5 | 63.1 ± 0.5 | [1,5] hydrogen shift |
| C=C(N)C#CC.F | 5.2 ± 0.5 | 64.7 ± 0.5 | loss of hydrogen fluoride |
| CC#CC(F)CN | -0.5 ± 0.5 | 70.2 ± 0.5 |  |
| CC#C/C=C/F.N | 12.9 ± 0.5 | 72.5 ± 0.5 | loss of ammonia |
| C#CC.N[C]CF | 50.7 ± 0.5 | 78.6 ± 0.5 |  |
| C#CC.N=CCF | 22.4 ± 0.5 | 85.8 ± 0.5 |  |

# C=C(C)C(=C=N)CC#CCC

| product | reaction energy (kcal/mol) | barrier (kcal/mol) | kind |
|---|---|---|---|
| CCC#CC1C(=N)C1=C(C)C | 19.7 ± 0.8 | 62.5 ± 0.8 |  |
| C=C(C)C1(CC#CCC)C=N1 | 19.7 ± 0.8 | 65.4 ± 0.8 |  |

# CN1NC12CN2.CP1OCCS1

| product | reaction energy (kcal/mol) | barrier (kcal/mol) | kind |
|---|---|---|---|
| CN1NC1(CN)CP1OCCS1 | -42.0 ± 0.8 | 62.0 ± 0.8 |  |

# CC(C)(CN)CNS

| product | reaction energy (kcal/mol) | barrier (kcal/mol) | kind |
|---|---|---|---|
| CC(C)(CN)C[NH2+][S-] | 10.1 ± 0.6 | 44.2 ± 0.6 | [1,2] hydrogen shift |
| CC1(C)CNSC1.N | -2.7 ± 0.6 | 65.6 ± 2.1 | loss of ammonia |
| CC(C)(C=N)CN.S | 5.9 ± 0.6 | 80.3 ± 0.6 | loss of hydrogen sulfide |
| C=N.CC(C)CNS | 24.8 ± 0.6 | 107.3 ± 0.6 |  |
| CCC(C)(N)CNS | -0.4 ± 0.6 | 122.0 ± 0.6 |  |

# O=C=C=NC(O)S

| product | reaction energy (kcal/mol) | barrier (kcal/mol) | kind |
|---|---|---|---|
| N#CC=O.O=CS | -29.0 ± 0.5 | 14.3 ± 0.5 |  |
| O=C=C=[NH+]C(O)[S-] | 12.6 ± 2.1 | 28.0 ± 0.6 | [1,3] hydrogen shift |
| O=C=C=NC=O.S | 8.9 ± 0.5 | 49.5 ± 0.5 | loss of hydrogen sulfide |